Calculated reactions, lowest barriers found (gas phase, no zero-point energy)

From C=C(c1ccccc1)C1CO1

| product | barrier (kcal/mol) | reaction energy (kcal/mol) |
|---|---|---|
| C=C(CC=O)c1ccccc1 | 52 ± 2 | -22 ± 1 |
| C=C(C(C)=O)c1ccccc1 | 63 ± 2 | -29 ± 1 |
| C/C(=C\C=O)c1ccccc1 | 64 ± 2 | -26 ± 1 |
| C=C1C2=CCC=C[C@H]2[C@H]2O[C@@H]12 | 95 ± 1 | 16 ± 1 |